Computed reactions and their energies (gas phase, no zero-point energy; reactants and products apart; closed-shell steps only; from a machine-learned potential)

reaction, reaction energy (kcal/mol)
C#[N+][O-].C=C(C)c1ccccn1 -> CC1(c2ccccn2)CC=NO1 | -47.6 ± 0.8
C#[N+][O-].C=C(C)c1ccccn1 -> CC1(c2ccccn2)C=NOC1 | -41.8 ± 0.8
C#[N+][O-].C=C(C)c1ccccn1 -> C=C(C/C=N\O)c1ccccn1 | -33.1 ± 0.8
C=C[SiH2]C.NCCCNP -> C[SiH2]C(C)PNCCCN | -30.1 ± 0.7
C=C[SiH2]C.NCCCNP -> C[SiH2]C(C)NCCCNP | -15.6 ± 0.7
C=C[SiH2]C.NCCCNP -> C[SiH2]C(C)N(P)CCCN | -16.1 ± 0.7
COC(=O)c1ccccn1.CS -> COC(=O)C1=NCC=CC1SC | 10.8 ± 0.8
COC(=O)c1ccccn1.CS -> COC(=O)C1=CC(SC)CC=N1 | 9.6 ± 0.8
COC(=O)c1ccccn1.CS -> COC(=O)C1(SC)CC=CC=N1 | 11.7 ± 0.9
COC(=O)c1ccccn1.CS -> COC(=O)[C@@H]1C=C[C@@H](CS)C=N1 | 11.6 ± 0.8
COC(=O)c1ccccn1.CS -> COC(=O)C1=NCC=CC1CS | 10.3 ± 0.8
C=C=CNCN.CN(S)CCS -> C=C(CNCN)SN(C)CCS | -33.8 ± 0.8
C=C1CN[C@@H](C)[C@@H]1F -> C=C1C=C(C)NC1.F | 1.5 ± 0.6
C=C1CN[C@@H](C)[C@@H]1F -> C=C1C[NH2+]C(C)[C-]1F | 59.7 ± 0.6
C=C1CN[C@@H](C)[C@@H]1F -> C=CNC/C(C)=C\F | 13.6 ± 0.6
C=C1CN[C@@H](C)[C@@H]1F -> C/C=N/C/C(C)=C\F | 8.8 ± 0.6
C=C1CN[C@@H](C)[C@@H]1F -> C=C(C)C(F)C(C)=N | 0.0 ± 0.6
C=C1CN[C@@H](C)[C@@H]1F -> C[C@H]1[C@H](F)[C@]2(C)CN12 | 22.3 ± 0.6
CC(=O)Cc1ccccn1.CS -> CSC1C=CC=C(CC(C)=O)N1 | 4.7 ± 0.8
CC(=O)Cc1ccccn1.CS -> CSC1C=C(CC(C)=O)N=CC1 | 8.3 ± 0.8
CC(=O)Cc1ccccn1.CS -> CC(=O)CC1(CS)C=CCC=N1 | 9.4 ± 0.8
C=Cc1ccccn1.F -> C=CC1=CC=CC(F)N1 | 8.6 ± 0.6
C=Cc1ccccn1.F -> CC(F)c1ccccn1 | -14.1 ± 0.6
C=Cc1ccccn1.F -> FCCc1ccccn1 | -11.3 ± 0.6
C=Cc1ccccn1.F -> C/C=C1/N=CC=CC1F | 18.2 ± 0.6
C=Cc1ccccn1.F -> C=CC1=CC(F)CC=N1 | 18.3 ± 0.6
C=Cc1ccccn1.F -> C=CC1=CCC(F)C=N1 | 20.1 ± 0.6
C=Cc1ccccn1.F -> C=C[C@@H]1N=CC=C[C@H]1F | 25.9 ± 0.6
C=Cc1ccccn1.F -> C=CC1=NCC=CC1F | 23.3 ± 0.6
C=Cc1ccccn1.F -> FC/C=C1/CC=CC=N1 | 19.9 ± 0.6
C#Cc1cnn[nH]1.OC/C=C\[SiH3] -> C=C(c1cnn[nH]1)C(C=[SiH2])CO | -20.9 ± 0.8
C/C=C1\C=NSC1 -> CC1C/C1=C\N=S | 52.7 ± 2.1
C/C=C1\C=NSC1 -> C/C=C1\[C]NSC1 | 35.4 ± 0.5
C/C=C1\C=NSC1 -> [C-]#[N+]SC/C=C/C | 27.9 ± 0.5
C/C=C1\C=NSC1 -> C=CC1=CNSC1 | 10.7 ± 0.5
C#CC(N)C=C.CC(C)P[SiH3] -> C#C[C@@H](N)[C@H](C)P([SiH3])C(C)C | -27.7 ± 0.8
CO/C(C)=C(/N=C=O)OC#N -> COC(C)=C=NC(=O)N=C=O | -8.0 ± 0.8
CO/C(C)=C(/N=C=O)OC#N -> COC1(C)C(=O)N=C1OC#N | 14.4 ± 0.8
CO/C(C)=C(/N=C=O)OC#N -> C=C(OC)/C(=N\C=O)OC#N | 7.7 ± 0.8
CO/C(C)=C(/N=C=O)OC#N -> [C-]#[N+]C(C)(OC)C(=O)N=C=O | -13.7 ± 0.8
CO/C(C)=C(/N=C=O)OC#N -> COC(C)=C(N=C=O)N=C=O | -32.4 ± 0.8
CO/C(C)=C(/N=C=O)OC#N -> CC1(/C(=N\C=O)OC#N)CO1 | 10.1 ± 0.8
CO/C(C)=C(/N=C=O)OC#N -> COC1=C(OC#N)N=C(O)C1 | 4.5 ± 0.8
CCC(=O)C(F)S -> CC[C@@]1(O)S[C@@H]1F | 6.8 ± 0.5
CCC(=O)C(F)S -> CC[C@@]1(O)S[C@H]1F | 7.9 ± 0.5
CCC(=O)C(F)S -> CCC(=O)C=S.F | 11.0 ± 0.5
CCC(=O)C(F)S -> CC.FC=S.[C-]#[O+] | 22.5 ± 0.5
CCC(=O)C(F)S -> CC/C(O)=C(\F)S | 8.2 ± 0.5
CCC(=O)C(F)S -> CCC=O.FC=S | 22.5 ± 0.5